Loss of carbon dioxide: 5 computed examples (gas phase, no zero-point energy; closed-shell steps only; machine-learned potential)

barrier in kcal/mol
- O=C(O)CC(=O)Cl → C=C(O)Cl.O=C=O: 34.8 ± 0.5
- O=C(O)CC(=O)Cl → CC(=O)Cl.O=C=O: 72.0 ± 0.5
- C=C=C(C(=O)O)N(C)CC → CC#CN(C)CC.O=C=O: 42.8 ± 0.7
- C=C=C=COC=O → C#CC=C.O=C=O: 52.8 ± 0.3
- O=C(O)CCC(=O)Cl → CCC(=O)Cl.O=C=O: 82.3 ± 0.6